Lowest calculated barriers found (gas phase, no zero-point energy; reactants and products apart; closed-shell steps only; machine-learned potential)

{"reactant": "Br.COC(=O)CC(=O)OC(C)=O", "reactions_kj_mol": [{"product": "COC(O)(Br)CC(=O)OC(C)=O", "reaction_energy": 15, "barrier": 75, "error": 4, "type": "addition"}, {"product": "CC(=O)O.COC(=O)CC(=O)Br", "reaction_energy": -15, "barrier": 102, "error": 4}]}
{"reactant": "CC(=O)OC(=O)CC#N.[SiH4]", "reactions_kj_mol": [{"product": "CC=O.N#CCC(=O)O[SiH3]", "reaction_energy": -98, "barrier": 140, "error": 3}, {"product": "CC(=O)OC(CC#N)O[SiH3]", "reaction_energy": -168, "barrier": 179, "error": 3, "type": "addition"}, {"product": "CC(=O)OC(=O)C/C=N/[SiH3]", "reaction_energy": -89, "barrier": 222, "error": 3, "type": "addition"}]}
{"reactant": "CN[Si@]12SCNN[C@H]1NC2=O", "reactions_kj_mol": [{"product": "C=[NH+]N[C@H]1NC(=O)[Si@]1([S-])NC", "reaction_energy": 71, "barrier": 139, "error": 3, "type": "ring opening"}, {"product": "CN[Si]1(C(N)=O)C=NNCS1", "reaction_energy": -53, "barrier": 196, "error": 3}, {"product": "CN[Si@]12SCN[NH2+][C@H]1N=C2[O-]", "reaction_energy": 154, "barrier": 233, "error": 3, "type": "hydrogen shift"}, {"product": "CN[Si@]12SCNN[C@H]1N=C2O", "reaction_energy": 39, "barrier": 255, "error": 3, "type": "[1,3] hydrogen shift"}, {"product": "CN[Si@@]12SCNN(C1=O)[C@H]2N", "reaction_energy": 85, "barrier": 272, "error": 3}, {"product": "C/N=[Si]1\\SCNNC1NC=O", "reaction_energy": 111, "barrier": 325, "error": 3}, {"product": "CN[Si]12O/C1=N/CNNCS2", "reaction_energy": 61, "barrier": 405, "error": 3}]}
{"reactant": "CBC.OCCCF", "reactions_kj_mol": [{"product": "CB(C)C(CO)CF.[H][H]", "reaction_energy": 12, "barrier": 143, "error": 2}, {"product": "CB(C)C(O)CCF.[H][H]", "reaction_energy": 16, "barrier": 146, "error": 2}, {"product": "C.CBC(CO)CF", "reaction_energy": -5, "barrier": 152, "error": 2}, {"product": "CB(C)F.CCCO", "reaction_energy": -234, "barrier": 189, "error": 3}]}
{"reactant": "C#CCC(=O)OC(C)=O.O=CO", "reactions_kj_mol": [{"product": "CC(=O)OC(=O)C=C=CC(O)O", "reaction_energy": -23, "barrier": 133, "error": 2, "type": "addition"}, {"product": "CC(=O)OC(=O)C/C=C/OC=O", "reaction_energy": -113, "barrier": 158, "error": 2, "type": "addition"}, {"product": "C=C(CC(=O)OC(C)=O)OC=O", "reaction_energy": -110, "barrier": 231, "error": 2, "type": "addition"}]}
{"reactant": "C1=CCC=C1.CC(=O)OCC(=O)OC(C)=O", "reactions_kj_mol": [{"product": "CC(=O)OC(=O)COC(=O)CC1C=CCC1", "reaction_energy": -76, "barrier": 218, "error": 3, "type": "addition"}]}
{"reactant": "CC(C)CF.CNC", "reactions_kj_mol": [{"product": "CC(C)CN(C)C.F", "reaction_energy": -30, "barrier": 252, "error": 3}, {"product": "CNCCC(C)C.F", "reaction_energy": -46, "barrier": 346, "error": 3}]}
{"reactant": "C[C@@](N)(CN)[C@@](C)(O)F", "reactions_kj_mol": [{"product": "CC(=O)C(C)(N)CN.F", "reaction_energy": 48, "barrier": 197, "error": 3, "type": "loss of hydrogen fluoride"}, {"product": "C=C(CN)C(C)(O)F.N", "reaction_energy": 78, "barrier": 311, "error": 3, "type": "loss of ammonia"}, {"product": "CC[C@@]1(N)O[C@@]1(C)F.N", "reaction_energy": 110, "barrier": 337, "error": 3, "type": "loss of ammonia"}, {"product": "C=C(F)C(C)(N)CN.O", "reaction_energy": 115, "barrier": 344, "error": 3, "type": "loss of water"}, {"product": "CC(=O)F.CC(N)CN", "reaction_energy": 47, "barrier": 375, "error": 3}, {"product": "CC(N)(N)CC(C)(O)F", "reaction_energy": -20, "barrier": 473, "error": 3}]}
{"reactant": "C=C=C1OS1.C=N/C=C\\SC", "reactions_kj_mol": [{"product": "C=C(C[N-]/C=C\\SC)C1=[S+]O1", "reaction_energy": -17, "barrier": 73, "error": 9, "type": "addition"}]}
{"reactant": "B[C@H]1/C(=C(\\CC)C(=C)F)[C@H]1S", "reactions_kj_mol": [{"product": "B/C=C(C=S)\\C(CC)=C(/C)F", "reaction_energy": -79, "barrier": 112, "error": 3}, {"product": "B/C=C1\\C(CC)=C(F)CC1S", "reaction_energy": -149, "barrier": 137, "error": 9, "type": "[1,5] shift of a group"}, {"product": "BC/C(C=S)=C(\\CC)C(=C)F", "reaction_energy": -55, "barrier": 143, "error": 9}, {"product": "BC1C=C1/C(CC)=C(/F)CS", "reaction_energy": 62, "barrier": 203, "error": 3, "type": "[1,5] shift of a group"}]}
{"reactant": "COCCF.S", "reactions_kj_mol": [{"product": "COCCS.F", "reaction_energy": -41, "barrier": 272, "error": 2}, {"product": "CS.OCCF", "reaction_energy": -34, "barrier": 278, "error": 2}]}
{"reactant": "CC(=O)OC(=O)C[N+](=O)[O-].CCO", "reactions_kj_mol": [{"product": "CCOCC(=O)OC(C)=O.O=NO", "reaction_energy": -1, "barrier": 278, "error": 4}]}